Computed reactions, easiest found (gas phase, electronic energies; reactants and products apart; closed-shell steps only; machine-learned potential)

reaction, barrier, reaction energy (kJ/mol)
N=C1C=C(S)N1>>N=C=CC(=N)S,72 ± 2,-37 ± 2
N=C1C=C(S)N1>>N=C1C=C([S-])[NH2+]1,161 ± 2,-3 ± 2
N=C1C=C(S)N1>>N=C1CC(=S)N1,200 ± 2,-108 ± 2
N=C1C=C(S)N1>>C=C(S)NC#N,350 ± 2,-67 ± 2
CC1(S)CON=CO1>>CC(=S)CONC=O,183 ± 2,22 ± 3
CC1(S)CON=CO1>>CC(=S)CO/N=C\O,216 ± 2,20 ± 2
CC1(S)CON=CO1>>C=C(S)CO/N=C\O,244 ± 2,37 ± 2
CC1(S)CON=CO1>>C=C(S)CONC=O,245 ± 2,46 ± 2
CC1(S)CON=CO1>>CC(S)(C=O)OC=N,259 ± 9,-116 ± 2
CC1(S)CON=CO1>>CC(=O)CO/N=C\S,276 ± 2,3 ± 2
CC1(S)CON=CO1>>C.S=C1CON=CO1,389 ± 9,73 ± 2
O=C(F)C1(Br)NO1>>O=C(F)C(=O)NBr,120 ± 9,-188 ± 2
O=C(F)C1(Br)NO1>>O=C(F)/C(Br)=[NH+]\[O-],164 ± 9,-24 ± 2
O=C(F)C1(Br)NO1>>O=C(F)/C(Br)=[NH+]/[O-],189 ± 9,-54 ± 2
O=C(F)C1(Br)NO1>>O[C@]1(F)N2O[C@@]21Br,245 ± 2,151 ± 2
O=C(F)C1(Br)NO1>>F[C@]1(Br)O[C@]12NO2,247 ± 2,149 ± 2
CCON/C(C)=C(\C)F>>CC(=N)C(C)F.CC=O,118 ± 3,-140 ± 3
OCC1(P)CS1>>OCC(=P)CS,203 ± 2,20 ± 2
OCC1(P)CS1>>OCC(=S)CP,213 ± 9,-6 ± 2
OCC1(P)CS1>>[CH2-]/[S+]=C(\P)CO,244 ± 2,148 ± 2
OCC1(P)CS1>>O/C=C(/P)CS,263 ± 2,2 ± 2
C=CC1=C(N)CC=C1C>>C/C=C1\C(=N)CC=C1C,119 ± 3,-14 ± 3
C=CC1=C(N)CC=C1C>>C=CC1=C(C)CC=C1N,148 ± 3,6 ± 3
C=CC1=C(N)CC=C1C>>C=CC1=C(C)CCC1=N,348 ± 3,-16 ± 3
C/C=N/C(N)=C\N>>CC1N=C(N)[CH-][NH2+]1,118 ± 2,96 ± 2
C/C=N/C(N)=C\N>>CC/N=C(/N)C=N,145 ± 2,-16 ± 2
C/C=N/C(N)=C\N>>C[C@H]1N=C(N)[C@H]1N,174 ± 2,1 ± 2
C/C=N/C(N)=C\N>>C=CN/C(N)=C\N,292 ± 2,25 ± 2
O=C1NNCC12CC2>>OC1=NNCC12CC2,227 ± 2,38 ± 2
O=C1NNCC12CC2>>OC12NN1CC21CC1,405 ± 2,204 ± 2
O=C1NNCC12CC2>>N=NCC1(C=O)CC1,411 ± 3,102 ± 2
CCC1=CCC1=C=S>>C=CC(=C=C=S)CC,144 ± 3,-11 ± 2
CCC1=CCC1=C=S>>CC=C=CCC#CS,216 ± 2,85 ± 2
CCC1=CCC1=C=S>>CC[C@]12C=C[C@H]1C2=S,310 ± 2,98 ± 3
CCC1=CCC1=C=S>>CCC1=CC=C1C=S,320 ± 3,95 ± 9
CCC1=CCC1=C=S>>S=C=C1CCC12CC2,341 ± 9,34 ± 2
CN(CCl)CCl>>C=[N+]([CH2-])CCl.Cl,204 ± 2,226 ± 2
CN(CCl)CCl>>C=NC.ClCCl,344 ± 2,107 ± 2
CN(CCl)CCl>>C=NCCl.CCl,359 ± 2,82 ± 2
C/C(O)=C(/N)Cl.CC(S)P(C)C>>C[C@H](S[C@](C)(O)[C@@H](N)Cl)P(C)C,193 ± 4,-72 ± 4
CN1SC=C2CC(C)(O)N21>>C/N=[N+]1\C(=C/[S-])CC1(C)O,66 ± 3,-17 ± 3